Lowest calculated barriers found (gas phase, electronic energies; relative to separate molecules)

From C=CO/N=C/Cl.OCCOCS
  CC(O/N=C/Cl)SCOCCO   activation energy 48.9 ± 0.8 kcal/mol; reaction energy -23.2 ± 0.8 kcal/mol  (addition)
  CC(OCCOCS)O/N=C/Cl   activation energy 51.6 ± 0.8 kcal/mol; reaction energy -23.0 ± 0.8 kcal/mol  (addition)

From B[C@@H](C)[C@@H]1SNN(C)S1
  [BH3-]C(C)C1=[S+]NN(C)S1   activation energy 31.2 ± 0.7 kcal/mol; reaction energy +17.6 ± 0.6 kcal/mol  ([1,3] hydrogen shift)

From CC1(C)COC2=C(C1)ON2
  CC1(C)COC(=N)C(=O)C1   activation energy 13.6 ± 2.1 kcal/mol; reaction energy -78.4 ± 0.7 kcal/mol  (ring opening)

From O=NOC#CC1=NCC1=O
  O=C=C(N=O)C1=NCC1=O   activation energy 5.8 ± 0.8 kcal/mol; reaction energy -38.7 ± 0.7 kcal/mol  ([1,3] shift of a group)